Computed reactions, easiest found (gas phase, no zero-point energy; reactants and products apart; closed-shell steps only)

C=C[C@@H](C)[Si@](C)(Cl)CC

| product | barrier (kcal/mol) | reaction energy (kcal/mol) | kind |
|---|---|---|---|
| C=C/C(C)=[Si](/C)CC.Cl | 77.9 ± 0.6 | 74.4 ± 0.6 | loss of hydrogen chloride |
| C=CC(C)/[Si](C)=C/C.Cl | 80.1 ± 0.6 | 80.9 ± 0.6 | loss of hydrogen chloride |
| C=CC(C)[Si](=C)CC.Cl | 81.9 ± 0.6 | 81.2 ± 0.6 | loss of hydrogen chloride |
| C[C@@H]1[C@@H](C)CC[Si@@]1(C)Cl | 96.8 ± 0.6 | -14.3 ± 0.6 |  |
| CC[Si@]1(Cl)CCC[C@H]1C | 102.9 ± 0.6 | -11.4 ± 0.6 |  |

---

CN/N=C1/CC1=N

| product | barrier (kcal/mol) | reaction energy (kcal/mol) | kind |
|---|---|---|---|
| C=C(C#[NH+])[N-]NC | 30.6 ± 0.5 | 19.0 ± 2.1 | ring opening |
| C/N=N/C1=C(N)C1 | 45.6 ± 0.5 | 4.2 ± 0.5 | [1,5] hydrogen shift |
| C=C(C#N)[N-][NH2+]C | 46.5 ± 0.6 | -15.1 ± 0.5 |  |
| C/N=N/[C]CC=N | 60.5 ± 0.5 | -5.8 ± 0.5 |  |

---

O=C(Cl)C1=C2OC2CS1

| product | barrier (kcal/mol) | reaction energy (kcal/mol) | kind |
|---|---|---|---|
| O=C(Cl)C1=[S+]CC=C1[O-] | 3.0 ± 0.7 | -31.1 ± 2.1 | ring opening |
| ClC1=C2SC[C@@H]3O[C@]23O1 | 39.0 ± 0.7 | 9.4 ± 0.6 | ring closure (ring of 4) |

---

CO[SiH](C)S.NC(F)C(O)O

| product | barrier (kcal/mol) | reaction energy (kcal/mol) | kind |
|---|---|---|---|
| C.CO[Si@@H](S)N[C@H](F)C(O)O | 56.6 ± 0.8 | -13.4 ± 0.8 |  |
| CO[Si@@](C)(S)[C@](N)(F)C(O)O.[H][H] | 82.1 ± 0.8 | 6.9 ± 0.8 |  |

---

CCN(C)[C@@]1(C)O[C@@H](C)CS1

| product | barrier (kcal/mol) | reaction energy (kcal/mol) | kind |
|---|---|---|---|
| C=C1OC(C)CS1.CCNC | 70.0 ± 0.8 | 21.8 ± 0.8 |  |
| C=CCSC(C)(O)N(C)CC | 70.2 ± 0.8 | 18.3 ± 0.8 |  |
| C=C.CN[C@@]1(C)O[C@@H](C)CS1 | 70.4 ± 0.8 | 21.0 ± 0.8 | loss of ethylene |

---

C=C/C(Br)=C(\C)SCOC

| product | barrier (kcal/mol) | reaction energy (kcal/mol) | kind |
|---|---|---|---|
| COCSC1(C)CC=C1Br | 41.1 ± 0.7 | 8.0 ± 0.7 | ring closure (ring of 4) |
| C=C(SCOC)/C(Br)=C\C | 44.7 ± 0.7 | 2.6 ± 0.7 | [1,5] hydrogen shift |
| C/C=C(/Br)[C@@]1(C)S[C@@H]1OC | 73.0 ± 0.7 | -5.1 ± 0.7 |  |
| C=CC(C)(Br)C(C)=S.C=O | 82.5 ± 2.1 | 8.2 ± 0.7 | loss of formaldehyde |
| C/C=C(\Br)[C@@]1(C)S[C@H]1OC | 89.2 ± 2.1 | -6.3 ± 0.7 |  |
| C=C[C@@H](Br)[C@@]1(C)COCS1 | 95.1 ± 0.7 | -16.7 ± 0.7 |  |

---

CS[C@@H]1OC[C@@H]1N

| product | barrier (kcal/mol) | reaction energy (kcal/mol) | kind |
|---|---|---|---|
| C=O.CS/C=C\N | 56.5 ± 0.6 | 7.1 ± 0.5 | retro-[2+2] cycloaddition |
| C=CN.CSC=O | 61.8 ± 0.5 | -4.7 ± 0.5 | retro-[2+2] cycloaddition |
| COCC(N)C=S | 72.6 ± 0.5 | 1.1 ± 0.5 |  |
| CS[C@@H]1O[CH-][C@@H]1[NH3+] | 75.0 ± 0.5 | 73.0 ± 0.5 | [1,3] hydrogen shift |
| CSCOCC=N | 92.2 ± 0.5 | -1.0 ± 0.5 |  |

---

C/C=C1\CC(=O)SC(CC)C1

| product | barrier (kcal/mol) | reaction energy (kcal/mol) | kind |
|---|---|---|---|
| C/C=C(\C=C=O)CC(S)CC | 65.4 ± 0.8 | 26.3 ± 0.8 |  |
| C/C=C(\CC=O)CC(=S)CC | 66.3 ± 0.8 | 24.9 ± 0.8 |  |
| C/C=C(/C=C\CC)CC(=O)S | 70.5 ± 0.9 | 17.9 ± 0.8 |  |
| C/C=C(/C=C\CC)CC(O)=S | 73.7 ± 0.8 | 21.1 ± 0.8 |  |